Calculated barriers (gas phase, electronic energies; relative to separate molecules; from a machine-learned potential, ±3 kJ/mol)

C[C@@](N)(O)[C@](C)(F)NN
* C/C(=[NH+]/[NH-])C(C)(N)O.F, Ea = 151 kJ/mol
* CC(=O)C(C)(F)NN.N, Ea = 171 kJ/mol
* CC(=N)C(C)(F)NN.O, Ea = 246 kJ/mol
* C=C(O)C(C)(F)NN.N, Ea = 326 kJ/mol

C=C1OC1=C.CN1[C@@H]2B[C@@H]21
* C=C1O[C@@]12CB[C@@H]1[C@H]2N1C, Ea = 2 kJ/mol
* C=C1[O+]=C1CC1[BH-]=CN1C, Ea = 86 kJ/mol

C#CCOCC.N=CCO[C-]1C2O[S+]12
* CCOCC1=C[S+]1/C(=C\[O-])OCC=N, Ea = 40 kJ/mol
* CCOC=C=CC1(OCC=N)COS1, Ea = 174 kJ/mol

C#CN(OCS)SC=O
* C=C=NSC=O.O=CS, Ea = 88 kJ/mol
* C=O.O=CSN=C=CS, Ea = 118 kJ/mol
* C=C=NOCS.O=C=S, Ea = 136 kJ/mol
* S=COC=C=NOCS, Ea = 144 kJ/mol
* O=CS[N+]#CCSC[O-], Ea = 152 kJ/mol